Easiest reactions found, calculated (gas phase, no zero-point energy; products apart; closed-shell steps only)

Start: NC(=O)[C@@H]1C[C@@H]1C1CCC1

| product | barrier (kcal/mol) | reaction energy (kcal/mol) | kind |
|---|---|---|---|
| N/C(O)=C/CC=C1CCC1 | 46.8 ± 0.7 | 18.7 ± 0.7 |  |

Start: COCC(N)Cc1ccc(C(F)(F)F)cc1

| product | barrier (kcal/mol) | reaction energy (kcal/mol) | kind |
|---|---|---|---|
| COCC=N.Cc1ccc(C(F)(F)F)cc1 | 80.7 ± 2.3 | 21.5 ± 1.1 |  |